Loss of propene, calculated (electronic energies, gas phase; products apart; closed-shell steps only)

(barrier, reaction energy; kcal/mol)
- C=C=C(P)N(C)CCC → C=C/C(P)=N\C.C=CC: 52.9 ± 0.7, 6.4 ± 0.6
- C/C=C(\C)C#COCCC → C/C=C(\C)C=C=O.C=CC: 34.4 ± 0.4, -14.4 ± 0.4
- C=CCCC(N)CN → C=C(N)CN.C=CC: 57.9 ± 0.6, 15.6 ± 0.6
- C#CB(COC)C(C)C → C#CBCOC.C=CC: 33.0 ± 0.6, 33.8 ± 0.6
- CN=C=C(NN)C(C)C → C=CC.CNC#CNN: 67.6 ± 0.6, 40.3 ± 0.6
- C=CCN1CC1c1ccccc1 → C=CC.c1ccc(C2=NC2)cc1: 53.5 ± 0.8, 19.9 ± 0.8
- C=CCN1CC1N → C=CC.NC1=NC1: 55.0 ± 0.5, 15.3 ± 0.5
- C#CC(C)(C)C(C)C → C=C=C(C)C.C=CC: 61.0 ± 0.3, 22.3 ± 0.3
- CC(C)N1CC1 → C1CN1.C=CC: 75.0 ± 0.4, 23.8 ± 0.4
- CCCC/N=N\CC → C=CC.C=NNCC: 57.7 ± 0.6, 17.7 ± 0.6
- CC(C)S/C=C/N → C=CC.NCC=S: 52.8 ± 0.5, 29.6 ± 0.5
- C=CCN1CC1C(N)=O → C=CC.NC(=O)C1C=N1: 57.9 ± 0.6, 26.6 ± 0.6